Calculated reactions, lowest barriers found (electronic energies, gas phase; products apart, ions in contact; closed-shell steps only; from a machine-learned potential)

reaction, barrier, reaction energy (kcal/mol)
CC1=C(N)CC(C)C(=N)S1>>C/C(S)=C(\N)CC(C)C#N  62.2 ± 0.7  +4.0 ± 0.7
CC1=C(N)CC(C)C(=N)S1>>C=C(N)C(C)=S.CC=C=N  73.0 ± 0.7  +49.1 ± 0.7
CC1=C(N)CC(C)C(=N)S1>>CC1=[S+]C([NH-])=C(C)CC1N  74.3 ± 0.7  +56.3 ± 2.1
CC1=C(N)CC(C)C(=N)S1>>C=C=C(N)CC(C)C(=N)S  96.8 ± 0.7  +35.9 ± 0.7
CC1=C(N)CC(C)C(=N)S1>>CCC/C(N)=C(/C)SC#N  103.1 ± 0.7  +9.2 ± 0.7
CC1=C(N)CC(C)C(=N)S1>>C[C@@]12C[C@@H](C[C@@H]1N)C(=N)S2  116.4 ± 2.1  -6.6 ± 0.7
CC1([SiH3])OCCC1=S>>C[C@@]12OCC[C@H]1S[SiH2]2  53.0 ± 0.6  -4.0 ± 0.6
CC1([SiH3])OCCC1=S>>CC1([SiH3])OCC=C1S  57.6 ± 0.6  +5.2 ± 0.6
CC1([SiH3])OCCC1=S>>C=C1OCCC(S)[SiH2]1  58.8 ± 0.6  -1.7 ± 0.6
CC1([SiH3])OCCC1=S>>C[C@@]12[SiH2]OCC[C@H]1S2  58.9 ± 0.7  -15.7 ± 0.6
CC1([SiH3])OCCC1=S>>C=C([SiH3])C(=S)CCO  64.6 ± 0.6  +8.5 ± 0.6
CC1([SiH3])OCCC1=S>>CC1([SiH3])[OH+]CC=C1[S-]  65.2 ± 0.6  +50.5 ± 0.6
CC1([SiH3])OCCC1=S>>CC1([SiH3])S/C1=C/CO  66.3 ± 0.6  +15.4 ± 0.6
CC1([SiH3])OCCC1=S>>C[C@@]1([SiH3])[O+]=CC[C@H]1[S-]  66.6 ± 0.6  +48.2 ± 2.1
CC1([SiH3])OCCC1=S>>C/C([SiH3])=C(\S)CC=O  67.2 ± 2.1  +1.9 ± 0.6
CCCS(N)(=O)=O>>CCCS(=N)(=O)O  47.0 ± 0.5  +24.9 ± 0.5
CCCS(N)(=O)=O>>CCC=S(N)(=O)O  70.7 ± 0.5  +49.7 ± 0.5
CCCS(N)(=O)=O>>NS1(=O)(O)CCC1  87.1 ± 0.5  +57.6 ± 0.5
CCCS(N)(=O)=O>>C=C.C=S(N)(=O)O  90.1 ± 0.6  +74.4 ± 0.5
C/C(=N/ON)C(N)(S)Br>>Br.C/C(=N/ON)C(N)=S  11.5 ± 0.6  -0.7 ± 0.7
C/C(=N/ON)C(N)(S)Br>>Br.C/C(=N/ON)C(=N)S  18.4 ± 0.6  +11.8 ± 0.7
C/C(=N/ON)C(N)(S)Br>>C/C(=N/ON)C(=N)Br.S  53.1 ± 0.7  +14.6 ± 0.6
NC(N)NC=S>>N=C[S-].NC=[NH2+]  29.2 ± 0.4  +18.5 ± 0.5
NC(N)NC=S>>N[C@@H]1N[C@@H]([S-])[NH2+]1  39.2 ± 0.4  +38.0 ± 0.4
NC(N)NC=S>>NC(N)/N=C/S  40.5 ± 0.5  +12.0 ± 0.4
NC(N)NC=S>>N=CN.NC=S  43.3 ± 0.5  +10.8 ± 0.4
NC(N)NC=S>>N.N/C=N/C=S  44.7 ± 0.5  +13.9 ± 0.4
CN1CCC1C(=O)O>>C=NCCC=C(O)O  59.3 ± 0.6  +10.8 ± 0.6
CN1CCC1C(=O)O>>CN1CCC1.O=C=O  73.6 ± 0.6  -1.4 ± 0.6
CN1CCC1C(=O)O>>CN1CCC1=C(O)O  79.4 ± 0.6  +31.2 ± 0.6
CCCO[C@@H]1CN[C@H](C)CO1>>CCCO/C=C\NC(C)CO  88.8 ± 0.8  +14.3 ± 0.8
CCCO[C@@H]1CN[C@H](C)CO1>>CCCOCCNC(C)C=O  89.4 ± 0.8  +10.9 ± 0.8
CCCO[C@@H]1CN[C@H](C)CO1>>CCCOC(C)OCC(C)=N  96.9 ± 2.1  +6.0 ± 0.8
CCCO[C@@H]1CN[C@H](C)CO1>>[CH2-][OH+]C(C/N=C/C)OCCC  98.4 ± 0.8  +95.5 ± 0.8
CCCO[C@@H]1CN[C@H](C)CO1>>C[C@@H]1CO[C@@H](O)CN[C@H](C)C1  111.2 ± 0.8  -3.1 ± 0.8
CCN(C=O)C(=O)Cl>>CC/N=C/OC(=O)Cl  44.3 ± 0.6  +20.6 ± 0.6
CCN(C=O)C(=O)Cl>>CCN=C=O.O=CCl  45.5 ± 0.6  +21.6 ± 0.6
CCN(C=O)C(=O)Cl>>C=C.O=C(Cl)/N=C/O  62.7 ± 0.6  +36.9 ± 0.6
CCN(C=O)C(=O)Cl>>C=C.O=C/N=C(/O)Cl  65.1 ± 0.6  +45.0 ± 0.6
CCN(C=O)C(=O)Cl>>CCO/C=N/C(=O)Cl  66.7 ± 0.6  +17.6 ± 0.6
CCN(C=O)C(=O)Cl>>CCO/C(Cl)=N/C=O  77.6 ± 0.6  +25.2 ± 0.6
CCN(C=O)C(=O)Cl>>C=C.O=CNC(=O)Cl  80.4 ± 0.6  +27.8 ± 0.6
CCN(C=O)C(=O)Cl>>CCCl.O=C=NC=O  86.4 ± 0.6  +18.5 ± 0.6